Lowest calculated barriers found (gas phase, no zero-point energy; reactants and products apart; closed-shell steps only)

reaction, barrier, reaction energy (eV)
N#C[C@]12N[C@H]1[C@H]2Cl>>N#C/C(C=N)=C\Cl  1.40 ± 0.02  -1.80 ± 0.02
N#C[C@]12N[C@H]1[C@H]2Cl>>N#CC(=N)/C=C/Cl  1.50 ± 0.02  -1.80 ± 0.02
N#C[C@]12N[C@H]1[C@H]2Cl>>N#CC1=CC(Cl)N1  1.95 ± 0.09  -0.99 ± 0.02
N#C[C@]12N[C@H]1[C@H]2Cl>>N#C[C@H]1N[C][C@H]1Cl  2.87 ± 0.02  0.38 ± 0.02
C/C(=C/O)NO.NC(=C=S)CCl>>C=C(NO)C(O)S/C=C(/N)CCl  1.01 ± 0.04  -1.22 ± 0.04
C/C(=C/O)NO.NC(=C=S)CCl>>CC(CO)(NO)C(=S)C(=N)CCl  1.61 ± 0.04  -1.23 ± 0.04
CCC#C[C@H](B(C)N)[C@@H](C)O>>CC=O.CCC=C=CB(C)N  1.89 ± 0.03  0.60 ± 0.03
CCC#C[C@H](B(C)N)[C@@H](C)O>>CB=N.CCC=C=CC(C)O  2.63 ± 0.03  1.59 ± 0.03
CCC#C[C@H](B(C)N)[C@@H](C)O>>CC=O.CCC#CCB(C)N  3.70 ± 0.03  0.63 ± 0.03
CCC#C[C@H](B(C)N)[C@@H](C)O>>C.CCC#CC(C=O)B(C)N  3.86 ± 0.03  0.50 ± 0.03
CBC(O)=C=O.NC(=C=O)CO>>CB[C@]1(O)C(=O)C(=O)[C@]1(N)CO  0.81 ± 0.04  -0.95 ± 0.04
CCCC1(NC)CC1>>CCC/C(CC)=N\C  2.55 ± 0.02  -0.67 ± 0.02
CCCC1(NC)CC1>>CCCC1([NH2+]C)[CH-]C1  3.06 ± 0.02  2.89 ± 0.02
CCCC1(NC)CC1>>CCC=C1CC1.CN  3.21 ± 0.02  1.26 ± 0.02
CCCC1(NC)CC1>>CCC.CN=C1CC1  4.84 ± 0.02  1.23 ± 0.02
C=C[C@](C)(F)C[C@@](C)(O)Cl>>C=CC(C)(F)CC(C)=O.Cl  1.38 ± 0.03  0.30 ± 0.03
C=C[C@](C)(F)C[C@@](C)(O)Cl>>C=CC(C)(F)CC(=C)O.Cl  1.38 ± 0.03  0.73 ± 0.03
C=C[C@](C)(F)C[C@@](C)(O)Cl>>C=CC(C)(F)/C=C(/C)O.Cl  1.69 ± 0.03  0.87 ± 0.03
C=C[C@](C)(F)C[C@@](C)(O)Cl>>C=CC(C)(F)/C=C(\C)O.Cl  1.77 ± 0.03  0.82 ± 0.03
C=C[C@](C)(F)C[C@@](C)(O)Cl>>C=C=C(C)CC(C)(O)Cl.F  3.05 ± 0.03  0.99 ± 0.03
C=C[C@](C)(F)C[C@@](C)(O)Cl>>C=CC(C)(F)CC(=C)Cl.O  3.27 ± 0.03  0.80 ± 0.03
C=C[C@](C)(F)C[C@@](C)(O)Cl>>C=CC(C)(F)/C=C(\C)Cl.O  3.33 ± 0.03  0.78 ± 0.03
C=C[C@](C)(F)C[C@@](C)(O)Cl>>C=CC(C)(C)F.CC(=O)Cl  3.84 ± 0.03  0.22 ± 0.03